Loss of ethane: 12 computed examples (gas phase, no zero-point energy; products apart; closed-shell steps only; from a machine-learned potential)

(barrier, reaction energy; eV)
CCC(N)(CC)CN(C)C>>CC.CCC1(N)CN(C)C1  4.42 ± 0.09  +0.92 ± 0.03
CC/N=C\[C@@H](O)[C@H](C)CC>>C=CC(O)/C=N\CC.CC  5.14 ± 0.03  +1.07 ± 0.03
CCC[C@@](O)(CC)[C@H](O)Cl>>CC.CCCC(=O)C(O)Cl  4.10 ± 0.03  +0.54 ± 0.03
CCN(N)/C(C)=N\C>>C=N/C(C)=N/N.CC  2.62 ± 0.09  +0.40 ± 0.02
CCP(C)/C=C(\C)CO>>C=C(/C=P\C)CO.CC  3.48 ± 0.03  +1.19 ± 0.03
CCC(F)/C(C)=N\O>>C/C(=C\F)N=O.CC  3.50 ± 0.02  +1.67 ± 0.02
CCN(C=O)COC(F)(F)F>>CC.O=C=NCOC(F)(F)F  4.01 ± 0.03  +0.51 ± 0.03
C=C(CC)C[SiH2]C>>C#CC[SiH2]C.CC  5.10 ± 0.02  +1.52 ± 0.02
CCOC(NC)C(C)C>>CC.CNC(=O)C(C)C  4.35 ± 0.03  -0.69 ± 0.03
CCP(C)/C=C(\C)CO>>C=C(/C=P/C)CO.CC  3.30 ± 0.03  +1.09 ± 0.03
CCN(C=O)CCC(C)=O>>CC.CC(=O)CCN=C=O  4.12 ± 0.03  +0.45 ± 0.03
CCN(C=O)CC(F)(F)F>>CC.O=C=NCC(F)(F)F  3.83 ± 0.03  +0.45 ± 0.03